Calculated reactions, lowest barriers found (gas phase, no zero-point energy; relative to separate molecules; products apart, ions in contact; closed-shell steps only)

product, reaction energy, barrier (kcal/mol)

Reactions of CC#CPO.Cln1cccn1
CC(=C=PO)C1CC=NN1Cl	-8.6 ± 0.8	39.1 ± 0.8
CC#CP(O)C1CC=NN1Cl	-10.1 ± 0.8	43.4 ± 0.8
C=C=C(PO)C1C=CN(Cl)N1	9.9 ± 0.8	47.1 ± 0.8
CC#CPOC1CC=NN1Cl	4.6 ± 0.8	49.0 ± 0.8

Reactions of OC1CNCP1OCS
C1OC2CNCP2O1.S	4.1 ± 0.6	59.5 ± 0.6
OP1CNCC1OCS	-3.2 ± 0.6	64.3 ± 0.8
O.SCOP1C=CNC1	2.5 ± 0.6	75.2 ± 0.6
C=NCP(CO)OCS	15.4 ± 0.6	75.3 ± 0.7
O=CCNCPOCS	15.4 ± 0.6	84.0 ± 0.7
CNCP(C=O)OCS	11.9 ± 0.6	91.1 ± 0.6

Reactions of CC1(C)NCNCC1Cl
C=NCC(Cl)C(C)(C)N	13.7 ± 0.6	62.4 ± 0.6
CC1(C)C=CNCN1.Cl	15.6 ± 0.6	62.5 ± 0.6
C=NC(C)(C)C(Cl)CN	14.8 ± 0.6	62.6 ± 0.6
CC1(C)CC[NH+]=CN1.[Cl-]	-11.0 ± 0.6	78.5 ± 0.7
CC(C)=NCNCCCl	16.5 ± 0.7	87.0 ± 0.7
C=NCNC(C)(C)CCl	20.7 ± 0.6	114.3 ± 0.6
CC1(C)NCNC1(C)Cl	-2.5 ± 0.6	123.3 ± 0.7

Reactions of BCCSCN.C#C/C(S)=C/O
NCSCCBC=C=C(S)CO	-35.3 ± 0.8	15.6 ± 0.8

Reactions of COC1=C=CC=CC1
C=C/C=C\C#COC	3.4 ± 0.3	33.7 ± 0.4
COc1ccccc1	-70.5 ± 0.3	33.7 ± 0.3
COC1C=CC#CC1	23.5 ± 0.3	75.8 ± 0.5

Reactions of CSC(O)(CF)NS
CS.O=C(CF)NS	0.4 ± 0.6	38.1 ± 0.6
CSC(=O)CF.NS	4.3 ± 0.6	43.9 ± 0.6
CS.O/C(CF)=N/S	13.3 ± 0.6	57.0 ± 0.6
CS/C(CF)=N/S.O	8.5 ± 0.6	59.9 ± 0.6
CSC(O)(F)CNS	-3.7 ± 0.6	67.9 ± 0.6

Reactions of C[C@H](O)C#CN1C[C@H]1C
C=CCN=C=CC(C)O	-22.6 ± 0.6	29.4 ± 0.6

Reactions of C#C[C@](CCl)(C(=O)O)[C@H](C)O
C=C=C(CCl)C(=O)O.CC=O	8.7 ± 0.8	40.0 ± 0.8
C=C=C(CCl)C(C)O.O=C=O	-11.1 ± 0.8	41.9 ± 0.8
C=C=C(CCl)C(=O)O.C=CO	17.9 ± 0.8	52.9 ± 0.8
C#C[C@]1(CCl)C(=O)O[C@H]1C.O	17.8 ± 0.8	58.3 ± 0.8
C=C1O[C@@H](C)[C@@]1(CCl)C(=O)O	-12.3 ± 0.8	76.7 ± 0.8
C.C#CC(C=O)(CCl)C(=O)O	15.3 ± 0.8	96.2 ± 0.8